Lowest calculated barriers found (electronic energies, gas phase; relative to separate molecules)

Start: O=C(O)Cc1cccs1.O=[O+][O-]
→ O=C(O)CC1=[S+]C=CC1OO[O-]: ΔE 13.5 ± 2.2 kcal/mol; barrier 16.0 ± 2.2 kcal/mol
→ O=C(Cc1cccs1)OOOO: ΔE 11.3 ± 0.8 kcal/mol; barrier 18.6 ± 0.9 kcal/mol
→ OC1(Cc2cccs2)OOOO1: ΔE 16.5 ± 0.9 kcal/mol; barrier 26.6 ± 0.8 kcal/mol
→ O=C(O)Cc1cc(OOO)cs1: ΔE -41.9 ± 0.8 kcal/mol; barrier 36.1 ± 2.2 kcal/mol
Start: O=C(O)Cc1ccc(F)cc1.O=[O+][O-]
→ O=C(O)C[C@@]12C=CC(F)=C[C@@H]1OOO2: ΔE -24.9 ± 1.0 kcal/mol; barrier 10.6 ± 1.0 kcal/mol
→ O=C(O)CC1=CC=C(F)[C@@H]2OOO[C@H]12: ΔE -23.9 ± 1.0 kcal/mol; barrier 12.0 ± 1.0 kcal/mol
→ O=C(O)CC1=C[C@@H]2OOO[C@]2(F)C=C1: ΔE -30.9 ± 1.0 kcal/mol; barrier 12.8 ± 1.0 kcal/mol
→ O=C(Cc1ccc(F)cc1)OOOO: ΔE 11.6 ± 1.0 kcal/mol; barrier 18.7 ± 1.0 kcal/mol
→ O=C(O)Cc1ccc(F)cc1OOO: ΔE -47.3 ± 1.0 kcal/mol; barrier 33.7 ± 2.2 kcal/mol
Start: O=C(O)CCC(=O)O.O=[O+][O-]
→ O=C(O)CCC(=O)OOOO: ΔE 11.4 ± 0.5 kcal/mol; barrier 19.6 ± 0.5 kcal/mol
→ O=C(O)CC(OOO)C(=O)O: ΔE -40.5 ± 0.6 kcal/mol; barrier 26.1 ± 2.0 kcal/mol
Start: O=C(O)C[SiH3].O=[O+][O-]
→ O=C(O)C[SiH2]OOO: ΔE -78.6 ± 0.8 kcal/mol; barrier 16.2 ± 1.0 kcal/mol
Start: CC(=O)CCC(=O)O.O=[O+][O-]
→ CC(=O)C(CC(=O)O)OOO: ΔE -41.9 ± 0.4 kcal/mol; barrier 26.6 ± 2.0 kcal/mol
→ CC(=O)CC(OOO)C(=O)O: ΔE -40.0 ± 0.5 kcal/mol; barrier 31.1 ± 2.1 kcal/mol
Start: COCC(=O)O.O=[O+][O-]
→ O=C(O)COCOOO: ΔE -48.3 ± 0.4 kcal/mol; barrier 21.0 ± 2.0 kcal/mol
Start: C=CCCC(=O)O.O=[O+][O-]
→ O=C(O)CCC1COOO1: ΔE -57.5 ± 0.4 kcal/mol; barrier 2.7 ± 0.5 kcal/mol
→ C=CCCC(=O)OOOO: ΔE 11.8 ± 0.4 kcal/mol; barrier 19.2 ± 0.4 kcal/mol
→ C=CCC(OOO)C(=O)O: ΔE -44.1 ± 0.4 kcal/mol; barrier 26.0 ± 2.0 kcal/mol
→ C=C(CCC(=O)O)OOO: ΔE -49.1 ± 0.4 kcal/mol; barrier 28.1 ± 2.0 kcal/mol
→ O=C(O)CC/C=C/OOO: ΔE -44.9 ± 0.4 kcal/mol; barrier 32.9 ± 2.0 kcal/mol
Start: O=C(O)CC(F)F.O=[O+][O-]
→ O=C(CC(F)F)OOOO: ΔE 13.8 ± 0.7 kcal/mol; barrier 19.3 ± 0.7 kcal/mol
→ OC1(CC(F)F)OOOO1: ΔE 19.0 ± 0.8 kcal/mol; barrier 29.2 ± 0.8 kcal/mol
→ O=C(O)CC(F)(F)OOO: ΔE -50.5 ± 0.8 kcal/mol; barrier 29.6 ± 2.1 kcal/mol
→ O=C(O)C(OOO)C(F)F: ΔE -37.0 ± 0.7 kcal/mol; barrier 34.7 ± 2.1 kcal/mol